Calculated reactions, lowest barriers found (gas phase, no zero-point energy; reactants and products apart; closed-shell steps only; ±0.5 kcal/mol)

# C=CC(F)NO.C[C@]1(Cl)O[C@H]1S

| product | barrier (kcal/mol) | reaction energy (kcal/mol) |
|---|---|---|
| C[C@]1(Cl)O[C@H]1SCC[C@@H](F)NO | 48.4 | -21.9 |
| C[C@]1(Cl)O[C@H]1SCC[C@H](F)NO | 51.2 | -23.9 |

---

# C=C/C(CCC)=[O+]\[B-](F)(F)F

| product | barrier (kcal/mol) | reaction energy (kcal/mol) |
|---|---|---|
| C=CC(F)(CCC)OB(F)F | 26.9 | 11.7 |
| CCC/C(=C/CF)OB(F)F | 28.9 | 17.5 |
| CCC[C@]1(OB(F)F)C[C@H]1F | 62.4 | 28.0 |

---

# CCC(S)CC=O

| product | barrier (kcal/mol) | reaction energy (kcal/mol) |
|---|---|---|
| C=CO.CCC=S | 43.3 | 30.0 |
| CC[C@H]1C[C@@H](O)S1 | 47.2 | 3.2 |
| CC[C@H]1C[C@H](O)S1 | 47.4 | 3.2 |
| CC/C=C/C=O.S | 66.4 | 16.1 |
| CCC(S)/C=C/O | 68.9 | 7.4 |
| CC=O.CCC=S | 83.5 | 20.7 |